Calculated reaction energies (gas phase, no zero-point energy; reactants and products apart; closed-shell steps only; machine-learned potential, ±0.7 kcal/mol)

[SiH3]O/C(=C1\C[NH:3]1)[S:2][NH2:1]>>[NH3:1].[SiH3]OC(C1=[N:3]C1)=[S:2]
broken N1–S2, N3–H4; formed N1–H4
energy change -7.2 kcal/mol

C1N/C1=C(/O[SiH3:3])[S:2][NH2:1]>>C1N/C1=C(/O[SiH2:3][NH2:1])[SH:2]
broken N1–S2, Si3–H4; formed N1–Si3, S2–H4
energy change -37.7 kcal/mol

CC1=[C:1](C)[CH:2]1O.NC(=[O:3])[N:4]1C[NH:5]1>>CC(/[C:1](C)=[N:5]/C/[N:4]=C(/N)[OH:3])=[CH:2]/O
broken C1–C2, N4–N5, N5–H6; formed C1–N5, O3–H6
energy change -80.6 kcal/mol

CC1=C(C)C1[OH:1].N[C:2](=O)[N:3]1CN1>>C1N[NH:3]1.CC1=C(C)C1[O:1][C:2](N)=O
broken O1–H4, C2–N3; formed O1–C2, H4–N3
energy change -6.4 kcal/mol

CC1=CC[N:1]2[C@H]1CC[C@H]2[SH:2]>>CC1=CC[NH+:1]2C1CCC2[S-:2]
broken S2–H3; formed N1–H3
energy change 13.7 kcal/mol

CC1=CCN2[C@H]1C[CH2:3][C@H:1]2[SH:2]>>CC1=CCN([CH:1]=[S:2])C1C[CH3:3]
broken C1–C3, S2–H4; formed C3–H4
energy change -5.9 kcal/mol

CO[Si@H](C)S[C@@]1(C)C[O:1][C@@H:2]1[CH3:3]>>CO[Si@H](C)S[C@@](C)(C[OH:1])[CH:2]=[CH2:3]
broken O1–C2, C3–H4; formed O1–H4
energy change -5.1 kcal/mol